Isomers, calculated energies in kJ/mol (gas phase, electronic energies; best shapes found)

O=C/C=C\CC(F)F  0
O=CC/C=C/C(F)F  12 ± 2
O/C=C/C=C/C(F)F  24 ± 2
OC/C=C\C=C(F)F  66 ± 2
O/C=C/C(F)/C=C\F  73 ± 2
O[C@H]1C=C[C@@H]1C(F)F  81 ± 2

---

CC1=CCCOCC1  0
C/C=C(C)\C=C\CO  22 ± 1
C=C/C(C)=C\CCO  25 ± 1
C=C[C@]1(C)C[C@@H]1CO  70 ± 1
C=C[C@H](C)[C@@H]1CCO1  82 ± 1

---

C[C@H]1CCO[C@@H]1C(=O)O  0
C/C(=C\C(=O)O)CCO  26 ± 2
CC1(CC(=O)O)CCO1  53 ± 2
C=C(C=C(O)O)CCO  130 ± 2
CC(=C=C(O)O)CCO  198 ± 2

---

CC(=O)/C=C/C=C/C(C)C  0
CC(C)/C=C/C=C/C1CO1  128 ± 2
CC(C)/C=C/C=C=CCO  137 ± 2
CC(C)[C@H]1C=C[C@@H]1[C@@H]1CO1  182 ± 2

---

C=CC(=S)NCCC  0
C/C=C1/NCCCS1  5 ± 2
C=CCNC(=S)CC  8 ± 2
C=CCS/C(N)=C\C  63 ± 2
C=N/C(=C/C)SCC  67 ± 2
CC=C=NCCCS  98 ± 2

---

C=C1CO[SiH2]NC(C)C1  0
C=CN[SiH2]/C=C(\C)CO  172 ± 3
C/C=N/[SiH2]/C=C(\C)CO  172 ± 3
C=C(CO)[C@H]1[SiH2]N[C@H]1C  196 ± 3

---

C=PCC(C)=O  0
C=C1CPCO1  18 ± 2
C=PCC(=C)O  54 ± 2
CC12CP1CO2  79 ± 2
C=C=CPCO  127 ± 2

---

C#C/C=C(\C)B(O)O  0
C=C=CC(=C)B(O)O  7 ± 2
C=C=CC1(C)OB1O  135 ± 2

---

C/C=C(/NC)C(=O)Br  0
CNC(=C=O)C(C)Br  66 ± 2
CN[C@]1(C=O)C[C@H]1Br  83 ± 2
CN[C@]1(C=O)C[C@@H]1Br  84 ± 2
C=[NH+]/C(=C/[O-])C(C)Br  87 ± 3

---

C/C(=N/S)[C@H]1C[C@H]1C=N  0
C/C(=C\CCC=N)N=S  51 ± 9
C/C(=C\C(C)C=N)N=S  58 ± 9